[1,2] shift of a group: 12 computed examples (gas phase, electronic energies; closed-shell steps only)

(barrier; kJ/mol)
FS[C@@]12CC[C@@H]1CN2S>>F[S+]1[C-]2CCC2CN1S  184 ± 9
C=C(C)P(C)#[N+][S-]>>C=C(C)/P=[N+](\C)[S-]  235 ± 9
NCC(=O)NC[N+](=O)[O-]>>NCC(=O)NCON=O  197 ± 3
CP(F)CO>>C=P(C)(O)F  289 ± 2
NC([SiH3])C(=O)NC[N+](=O)[O-]>>NC([SiH3])C(=O)NCON=O  201 ± 3
C=C(C)P(C)#[N+][S-]>>C=C(C)/P=[N+](/C)[S-]  228 ± 9
[N-]=[N+]=NCC[N+](=O)[O-]>>[N-]=[N+]=NCCON=O  285 ± 2
CNC(=O)C(N)[N+](=O)[O-]>>CNC(=O)C(N)ON=O  166 ± 3
COCB(C)C(N)F>>COC[B-](C)(F)C=[NH2+]  15 ± 2
C=C1CC(Cl)(N=O)S1>>C=C1C/C(=N\[O-])[S+]1Cl  212 ± 9
NC(Cl)C(=O)NC[N+](=O)[O-]>>NC(Cl)C(=O)NCON=O  234 ± 3
[N-]=[N+]=NCCc1ccc([N+](=O)[O-])cc1>>[N-]=[N+]=NCCc1ccc(ON=O)cc1  275 ± 4